Calculated reactions, lowest barriers found (electronic energies, gas phase; reactants and products apart; closed-shell steps only)

reaction, barrier, reaction energy (kcal/mol)
C#CC(C)(C)NCF >> C#CC(C)(C)N=C.F  43.0 ± 0.6  12.8 ± 0.6
C#CC(C)(C)NCF >> C=C=C(C)C.N=CF  48.4 ± 0.6  8.8 ± 0.6
C#CC(C)(C)NCF >> C#C.CC(C)=NCF  70.4 ± 0.6  22.2 ± 0.6
C#CC(C)(C)NCF >> C#C.C=C(C)NCF  79.1 ± 0.6  22.0 ± 0.6
C#CC(C)(C)NCF >> C=C1N(CF)C1(C)C  86.1 ± 0.6  5.4 ± 0.6
C#CC(C)(C)NCF >> C.C#C/C(C)=N\CF  101.7 ± 0.6  15.7 ± 0.6
CCS/C(=N\O)C(C)C >> CC(C)C#[N+][O-].CCS  45.4 ± 0.6  31.6 ± 0.6
CCS/C(=N\O)C(C)C >> CC.CC(C)C(=S)N=O  71.8 ± 2.1  39.1 ± 0.6
CC1(Br)NS1.C[C@@H]1O[Si@H]1O >> CCO[SiH]([O-])[S+]1NC1(C)Br  37.9 ± 0.7  -17.7 ± 0.7
CCC(O)SO.Cc1c[nH]cn1 >> CC[C@@H](O)SO[C@]1(C)CNC=N1  42.3 ± 0.9  -4.1 ± 0.8
CCC(O)SO.Cc1c[nH]cn1 >> CC[C@@H](O[C@@H]1NC=N[C@H]1C)SO  55.8 ± 0.8  1.8 ± 0.8
C=C1CS[C@@H](C)[C@H](C)S1 >> C=C(C)SC(C)C(C)=S  48.4 ± 0.7  13.0 ± 0.6
C=C1CS[C@@H](C)[C@H](C)S1 >> C[C@@H]1SC[C@]2(CS2)[C@H]1C  73.0 ± 2.1  -2.9 ± 0.6
C=C1CS[C@@H](C)[C@H](C)S1 >> C=C(CS)S/C(C)=C/C  75.0 ± 2.1  18.9 ± 0.6
C=C1CS[C@@H](C)[C@H](C)S1 >> C=C1[CH-]SC(C)C(C)[SH+]1  79.7 ± 0.7  74.2 ± 0.7
C=C(C)PCC.O=C=CC1NO1 >> CCPC(C)CC(=O)/C=C1/NO1  39.4 ± 0.8  -22.1 ± 0.8
C=C(C)PCC.O=C=CC1NO1 >> CC/P=C(/C)C[C@@H](C=O)[C@@H]1NO1  45.3 ± 2.2  -21.8 ± 0.8
CNS.NCPCF >> CF.CNSPCN  75.5 ± 0.6  -11.1 ± 0.6
CN/C(C=N)=C(/C)S >> C/N=C(\C=N)[C-](C)[SH2+]  65.6 ± 0.6  60.7 ± 0.6
CN/C(C=N)=C(/C)S >> C.CC(=S)C(=N)C=N  70.6 ± 0.6  11.1 ± 0.6
CN/C(C=N)=C(/C)S >> C.CNC(=C=S)C=N  102.8 ± 0.6  28.2 ± 0.6
C#CO/C(Cl)=C(/NO)OC >> C#COC(Cl)=C=NO.CO  61.9 ± 0.7  26.7 ± 0.7
C[C@@H](CC#N)[C@]1(C)CO1 >> C[C@@H](C=O)[C@@H](C)CC#N  59.6 ± 2.1  -17.7 ± 0.6
C[C@@H](CC#N)[C@]1(C)CO1 >> C/C(CO)=C(\C)CC#N  64.8 ± 0.6  -6.7 ± 0.6
C=N[C@@H](O)[C@@H](C)[C@@H](C)CN >> C=N.C[C@H](C=O)[C@@H](C)CN  50.4 ± 0.7  15.3 ± 0.7
C=N[C@@H](O)[C@@H](C)[C@@H](C)CN >> C/N=C\O.C=CC(C)CN  57.9 ± 0.7  19.3 ± 0.7
C=N[C@@H](O)[C@@H](C)[C@@H](C)CN >> C=N/C=C(\C)C(C)CN.O  68.5 ± 0.7  13.2 ± 0.7
C=N[C@@H](O)[C@@H](C)[C@@H](C)CN >> C#N.C[C@H](CO)[C@@H](C)CN  81.0 ± 2.1  6.6 ± 0.7
C=N[C@@H](O)[C@@H](C)[C@@H](C)CN >> C=N.C=N[C@@H](O)[C@@H](C)CC  110.1 ± 0.7  24.4 ± 0.7
CCCN(F)CCl >> CC/C=N/CCl.F  49.0 ± 0.5  -32.2 ± 0.5
CCCN(F)CCl >> CCC/N=C\Cl.F  49.6 ± 0.5  -35.1 ± 0.5
CCCN(F)CCl >> CCC/N=C/Cl.F  51.3 ± 0.5  -32.9 ± 0.5
CCCN(F)CCl >> CC/C=N\CCl.F  53.6 ± 0.5  -29.3 ± 0.5
CCCN(F)CCl >> Cl.FN1CCCC1  65.0 ± 0.5  2.2 ± 0.5
CCCN(F)CCl >> CCCNC(F)Cl  66.7 ± 0.5  -44.5 ± 0.5
CCCN(F)CCl >> C=NCCl.CCF  84.8 ± 0.5  -19.6 ± 0.5